Lowest calculated barriers found (gas phase, electronic energies; reactants and products apart; closed-shell steps only)

CC(Cl)(C#N)SBN
- CC1(Cl)S/C1=N\[BH-]=[NH2+]: activation energy 45 ± 1 kcal/mol, ΔE = 14 ± 1 kcal/mol
- CC(Cl)=C=N.N[B-]#[S+]: activation energy 56 ± 1 kcal/mol, ΔE = 34 ± 1 kcal/mol
- CC1(Cl)C=NB(N)S1: activation energy 68 ± 1 kcal/mol, ΔE = -26 ± 1 kcal/mol
- CC1(Cl)SBNC1=N: activation energy 71 ± 1 kcal/mol, ΔE = -11 ± 1 kcal/mol

CBC.CC(C)(C)CN=[N+]=[N-]
- C/[BH-]=N\[N+](C)=N\CC(C)(C)C: activation energy 52 ± 1 kcal/mol, ΔE = -6 ± 1 kcal/mol
- C=C(C)C.C[BH-](C)N(C)[N+]#N: activation energy 94 ± 1 kcal/mol, ΔE = 14 ± 1 kcal/mol

COC(C)(N)C(O)O
- COC(C)(N)C=O.O: activation energy 44 ± 1 kcal/mol, ΔE = 13 ± 1 kcal/mol
- CC(=N)C(O)O.CO: activation energy 59 ± 1 kcal/mol, ΔE = 16 ± 1 kcal/mol
- CC(N)=C(O)O.CO: activation energy 65 ± 1 kcal/mol, ΔE = 19 ± 1 kcal/mol
- COC(C)(N)C(=O)O.[H][H]: activation energy 86 ± 1 kcal/mol, ΔE = 13 ± 1 kcal/mol
- C.COC(=N)C(O)O: activation energy 94 ± 2 kcal/mol, ΔE = 11 ± 1 kcal/mol

B/C=C(\N)CCO
- BCC(=C)N.C=O: activation energy 45 ± 1 kcal/mol, ΔE = 34 ± 1 kcal/mol
- BCC1(N)CCO1: activation energy 54 ± 1 kcal/mol, ΔE = 18 ± 1 kcal/mol
- B/C=C(\N)C=C.O: activation energy 68 ± 1 kcal/mol, ΔE = 12 ± 1 kcal/mol
- BC(CO)C(=C)N: activation energy 79 ± 1 kcal/mol, ΔE = 15 ± 1 kcal/mol

Br.CC#CCS
- C/C(Br)=C\CS: activation energy 35 ± 1 kcal/mol, ΔE = -31 ± 1 kcal/mol
- Br.C/C=C1/CS1: activation energy 37 ± 1 kcal/mol, ΔE = -8 ± 1 kcal/mol

C[C@H](OCNN)[C@H](N)F
- C/C(=C\N)OCNN.F: activation energy 49 ± 1 kcal/mol, ΔE = 19 ± 1 kcal/mol
- CC(C=N)OCNN.F: activation energy 49 ± 1 kcal/mol, ΔE = 16 ± 1 kcal/mol
- CC(=O)C(N)F.CNN: activation energy 65 ± 1 kcal/mol, ΔE = 8 ± 1 kcal/mol
- C/C(=C/F)OCNN.N: activation energy 88 ± 1 kcal/mol, ΔE = 23 ± 1 kcal/mol

Cl.NCS
- NCCl.S: activation energy 30 ± 1 kcal/mol, ΔE = -1 ± 1 kcal/mol

FB(F)F.FCS
- F.FCSB(F)F: activation energy 34 ± 1 kcal/mol, ΔE = 19 ± 1 kcal/mol
- F.FB(F)C(F)S: activation energy 70 ± 1 kcal/mol, ΔE = 34 ± 1 kcal/mol

Br.SCCCl
- Cl.SCCBr: activation energy 57 ± 1 kcal/mol, ΔE = -2 ± 1 kcal/mol

C=CC(=C)C.CC(=O)NCS
- CC(=O)NCSCC=C(C)C: activation energy 44 ± 1 kcal/mol, ΔE = -23 ± 1 kcal/mol
- C=CC(C)CO/C(C)=N\CS: activation energy 60 ± 1 kcal/mol, ΔE = 9 ± 1 kcal/mol
- C=C(C)CCN(CS)C(C)=O: activation energy 71 ± 1 kcal/mol, ΔE = -13 ± 1 kcal/mol
- C/C=C(\C)CN(CS)C(C)=O: activation energy 76 ± 1 kcal/mol, ΔE = -15 ± 1 kcal/mol

C=CO.[N-]=[N+]=NCC1CC1
- OC1CN=NN1CC1CC1: activation energy 21 ± 1 kcal/mol, ΔE = -29 ± 1 kcal/mol
- OC1CN(CC2CC2)N=N1: activation energy 22 ± 1 kcal/mol, ΔE = -26 ± 1 kcal/mol

CNC.FCCS
- CN(C)CCS.F: activation energy 58 ± 1 kcal/mol, ΔE = -9 ± 1 kcal/mol